Computed activation energies (gas phase, no zero-point energy; relative to separate molecules; closed-shell steps only)

Reactant: C/C=C(/CN)CCCO
Product: C[C@@H]1OCCC[C@@H]1CN
Barrier: 75.7 ± 0.7 kcal/mol

Reactant: C/C=C(/CN)CCCO
Product: C/C=C/CCCO.C=N
Barrier: 78.5 ± 2.1 kcal/mol

Reactant: C/C=C(/CN)CCCO
Product: C=CC(=C)CCCO.N
Barrier: 79.1 ± 0.6 kcal/mol

Reactant: C/C=C(/CN)CCCO
Product: C/C=C(\CC)CN.C=O
Barrier: 92.6 ± 0.7 kcal/mol

Reactant: C/C=C(/CN)CCCO
Product: C/C=C\CCCO.C=N
Barrier: 104.8 ± 0.6 kcal/mol


Reactant: C=C/N=C(/F)Br
Product: FC1(Br)CC=N1
Barrier: 46.5 ± 0.4 kcal/mol


Reactant: CNC1=CCC1.Nc1[nH]osoc1Cl
Product: CNC1(C2(Cl)OSONC2=N)CCC1
Barrier: 24.5 ± 1.0 kcal/mol

Reactant: CNC1=CCC1.Nc1[nH]osoc1Cl
Product: CN[C@@H]1CC[C@H]1[C@@]1(Cl)OSONC1=N
Barrier: 34.3 ± 1.0 kcal/mol